Ring opening, calculated (gas phase, no zero-point energy; closed-shell steps only)

reaction energy, barrier in eV
- CN(CO)PC1=CC1(C)C → CC(C)=CC#[PH]N(C)CO: 0.79 ± 0.03, 1.34 ± 0.03
- NC1=C(N)N=NCC1 → C=N/N=C(/N)C(=C)N: 0.18 ± 0.03, 1.62 ± 0.02
- C=CC1=CC=C(N)C(F)C1=O → C=CC(=C=O)/C=C\C(N)=C\F: 1.33 ± 0.03, 1.50 ± 0.03
- CC1NCOC(=C=S)O1 → C=[NH+]C(C)OC([O-])=C=S: 1.35 ± 0.09, 1.66 ± 0.09
- S=C1C=CC12NO2 → [O-]/[NH+]=C1/C=CC1=S: -0.04 ± 0.02, 1.78 ± 0.09
- CC1(N)C=C([S-])C(=[NH2+])N1 → C/C(N)=C/C(=S)C(=N)N: -0.18 ± 0.03, 1.02 ± 0.03
- C=NC1=N[C@H]([C@@H](C)CC)[SiH2]1 → C=NC(=[SiH2])/N=C/C(C)CC: 0.89 ± 0.03, 1.47 ± 0.03
- C=C1NC1(C)CCC → C=[C-]/[NH+]=C(/C)CCC: 1.18 ± 0.02, 2.77 ± 0.09
- O=NC1(CCl)CNO1 → O=[N+]=C(CCl)CN[O-]: -0.21 ± 0.02, 1.27 ± 0.09
- CC(C)=C1CC(S)N1 → CC(C)=C([NH-])CC=[SH+]: 1.78 ± 0.09, 2.05 ± 0.09